Calculated relative energies of isomers, kJ/mol (gas phase, no zero-point energy; best shapes found)

| isomer | energy |
|---|---|
| CC/C=C1\C(=O)CCC1(C)Br | 0 |
| COC1=C2CCCC2(Br)CC1 | 40 ± 3 |
| C=CC1=C(OC)CCC1(C)Br | 91 ± 3 |

| isomer | energy |
|---|---|
| CC(C)(O)C(O)=[OH+] | 0 |
| CC(C)([OH2+])C(=O)O | 23 ± 1 |
| CC(C)(O)C(=O)[OH2+] | 88 ± 1 |

| isomer | energy |
|---|---|
| C[C@H]1O[C@H]2C[C@]1(C)[C@H](C)O2 | 0 |
| C=C[C@]1(C)C[C@H](O)O[C@H]1C | 27 ± 2 |
| C[C@H]1OC=C[C@]1(C)[C@H](C)O | 43 ± 2 |
| C=C1[C@@H](C)O[C@@H](C)O[C@H]1C | 45 ± 2 |

| isomer | energy |
|---|---|
| C=C1CC(=O)CCN1 | 0 |
| C=NC(=C)CC(C)=O | 71 ± 2 |
| C=C1CC(=C)OCN1 | 78 ± 2 |
| C=NC(=C)CC(=C)O | 111 ± 2 |
| C=C=CC(=C)NCO | 173 ± 2 |
| C#CCC(=C)NCO | 185 ± 2 |